Calculated reactions (gas phase, electronic energies; relative to separate molecules; closed-shell steps only; from a machine-learned potential)

**C=CC1=C(CO)CC(F)O1**

| product | barrier (eV) |
|---|---|
| C/C=C1/OC(F)C/C1=C\O | 1.66 ± 0.03 |
| OC[C@@]12CC=C1O[C@@H](F)C2 | 2.40 ± 0.03 |
| C=C1CC(F)O/C1=C/CO | 2.70 ± 0.03 |
| C/C=C1/O[C@@H](F)C[C@@]12CO2 | 3.08 ± 0.09 |
| C/C=C1/OC(F)C=C1CO | 4.06 ± 0.03 |

**CCC(C)(C)C(C)=C(C)C**

| product | barrier (eV) |
|---|---|
| C.C=C(C)/C(C)=C(/C)CC | 3.42 ± 0.02 |
| CC1C(C)(C)CCC1(C)C | 4.39 ± 0.02 |

**C=C(N=N)N(C)/C=C(/C)SC**

| product | barrier (eV) |
|---|---|
| C=[C-][NH+](C)/C=C(/C)SC.N#N | 1.66 ± 0.03 |
| CSC1(C)C=[N+](C)[C-](N=N)C1 | 2.12 ± 0.03 |

**CCC(=C=N)CCCl**

| product | barrier (eV) |
|---|---|
| C=CC(=C=N)CC.Cl | 2.57 ± 0.02 |
| C=CCl.CCC#CN | 2.76 ± 0.03 |
| C=C.NC#CCCCl | 2.77 ± 0.03 |
| CCC(C#N)CCCl | 2.80 ± 0.02 |
| CCC1(CCCl)C=N1 | 2.88 ± 0.02 |
| C.C=C(C#N)CCCl | 3.54 ± 0.02 |

**C=C1CCC(Cl)C1=C=NC**

| product | barrier (eV) |
|---|---|
| CCC1=C(C#N)C(Cl)CC1 | 2.02 ± 0.09 |
| CC1=C(C2=NC2)C(Cl)CC1 | 2.76 ± 0.03 |
| C=N/C=C1\C(=C)CCC1Cl | 3.22 ± 0.03 |
| C=N/C=C1/C(=C)CCC1Cl | 3.39 ± 0.03 |
| C=NC#CC(=C)CCCCl | 3.92 ± 0.09 |

**NC#C[SiH2]NN[SiH2]Br**

| product | barrier (eV) |
|---|---|
| N/C=C1\[SiH2]NN[SiH]1Br | 1.81 ± 0.02 |
| NC#CN[SiH2]N[SiH2]Br | 2.49 ± 0.03 |
| NC#C[SiH2]N[SiH](N)Br | 2.57 ± 0.02 |
| NC#C[SiH](N)N[SiH2]Br | 2.60 ± 0.03 |
| N[C]/C=[SiH]\NN[SiH2]Br | 2.73 ± 0.03 |
| NC#C[SiH2]N1N[SiH]1Br.[H][H] | 3.09 ± 0.02 |
| N=C=C[SiH2]NN[SiH2]Br | 3.26 ± 0.02 |

**C=CCN=C.CC1(C)NN1**

| product | barrier (eV) |
|---|---|
| C=NCCCN1NC1(C)C | 3.46 ± 0.03 |

**C#CC1=C(C)N1.NCNS**

| product | barrier (eV) |
|---|---|
| C#C[C-]1NC1(C)[SH+]NCN | 0.83 ± 0.03 |

**CC(F)OOBr.S=c1ncccs1**

| product | barrier (eV) |
|---|---|
| C[C@@H](F)O[C@@]1(SOBr)N=CC=CS1 | 0.84 ± 0.10 |

**CC1OCPO1.N=COC(=O)Cl**

| product | barrier (eV) |
|---|---|
| C[C@@H]1OCP(O[C@@H](Cl)OC=N)O1 | 1.84 ± 0.04 |

**BC1=CCO1.C/C(F)=C/SS**

| product | barrier (eV) |
|---|---|
| CC(F)(BC1=CCO1)CSS | 0.14 ± 0.03 |
| C[C@]1(F)[C@@H](SS)[BH2-]C2=[O+]C[C@@H]21 | 0.72 ± 0.03 |

**CN=C=C(O)C(=S)C(=O)O**

| product | barrier (eV) |
|---|---|
| C/N=C1\OC(=[OH+])C([S-])=C1O | 0.21 ± 0.03 |
| O=C(O)/C(S)=C(\O)C1=NC1 | 2.48 ± 0.03 |
| C/N=C1\C(=O)C(=S)C1(O)O | 2.95 ± 0.03 |